Lowest calculated barriers found (gas phase, no zero-point energy; products apart; closed-shell steps only; machine-learned potential)

reaction, reaction energy, barrier (kcal/mol)
C[C@]1([C@@](C)(N)O)OC[C@@]1(C)O>>CC(=O)[C@@]1(C)OC[C@@]1(C)O.N,12.8 ± 0.8,40.5 ± 0.8
C[C@]1([C@@](C)(N)O)OC[C@@]1(C)O>>CC(=O)CO[C@H](C)[C@@](C)(N)O,-2.8 ± 0.8,85.7 ± 0.8
C[C@]1([C@@](C)(N)O)OC[C@@]1(C)O>>C.C[C@](N)(O)[C@@]1(C)OCC1=O,15.5 ± 0.8,100.1 ± 0.8
NCN(N)C(F)SN>>NCN([NH3+])[C-](F)SN,60.0 ± 0.6,64.0 ± 0.6
NCN(N)C(F)SN>>C=N.NNC(F)SN,22.3 ± 0.6,66.3 ± 0.6
C=CCC(=O)CCS>>O=C1CCCSCC1,-15.8 ± 0.6,58.6 ± 0.7
C=CCC(=O)CCS>>C[C@H]1CC(=O)[C@@H]1CS,0.1 ± 0.6,63.9 ± 2.1
C=CCC(=O)CCS>>SC/C=C1/CCCO1,0.4 ± 0.6,67.8 ± 2.1
C=CCC(=O)CCS>>SCCC1C=CCO1,5.9 ± 0.6,70.8 ± 0.6
C=CCC(=O)CCS>>C#C.C=C(O)CCS,48.6 ± 0.6,74.3 ± 0.6